Easiest reactions found, calculated (gas phase, no zero-point energy; reactants and products apart)

product, barrier, reaction energy (kcal/mol)

CC#CC(C)=C=O.N
CC#C/C(C)=C(\[NH3+])[O-]	1 ± 1	-1 ± 1
CC#C/C(C)=C(/N)O	23 ± 1	-21 ± 1
CC#CC(C)C(N)=O	37 ± 1	-38 ± 1
CC(Cl)=C=O.N
C/C(Cl)=C(\N)O	20 ± 1	-23 ± 1
CC(Cl)C(N)=O	34 ± 1	-46 ± 1
CC(N)=C=O.Cl	58 ± 2	0 ± 1
C#CCC=C=O.N
C#CC/C=C(/N)O	23 ± 1	-17 ± 1
C#CCCC(N)=O	37 ± 1	-40 ± 1
C=C1CC1C(N)=O	37 ± 1	-36 ± 1
[NH3+]/C=[C-]/CC=C=O	43 ± 1	+38 ± 1
N/C=C\CC=C=O	81 ± 2	-33 ± 1